Lowest calculated barriers found (electronic energies, gas phase; relative to separate molecules; ±0.8 kcal/mol)

reaction, barrier, reaction energy (kcal/mol)
COC(=O)Br.NNCCC=S>>CSC(CCNN)OC(=O)Br  32  -24
COC(=O)Br.NNCCC=S>>COC(O)(Br)S/C=C/CNN  36  4
COC(=O)Br.NNCCC=S>>COC(O)(Br)C(=S)CCNN  77  -10